Calculated relative energies of isomers, kcal/mol (electronic energies, gas phase; best shapes found; from a machine-learned potential, ±0.6 kcal/mol)

isomer,energy
CC[Si](C)(N)N(C)O,0.0
CNO[Si](C)(C)CN,10.3
CN(O)[Si](C)(C)CN,22.8